Calculated reactions (gas phase, no zero-point energy; products apart; closed-shell steps only; machine-learned potential)

C/C([O:2][CH3:1])=[C:3](\F)C(C)C → CC(=[O:2])[C:3](F)(C(C)C)[CH3:1] ([1,3] shift of a group): broken C1–O2; formed C1–C3; barrier 73.4 ± 0.6 kcal/mol, energy change -28.7 ± 0.6 kcal/mol

CO/C(C)=[C:1](/[F:2])[CH:3](C)C → COC(C)=[C:1]=[C:3](C)C.[FH:2] (loss of hydrogen fluoride): broken C1–F2, C3–H4; formed F2–H4; barrier 74.4 ± 0.6 kcal/mol, energy change 19.7 ± 0.6 kcal/mol

CC(C)/C(F)=[C:2](\[O:1]C)[CH3:3] → CC(C)C(F)=[C:2]=[CH2:3].C[OH:1] (loss of methanol): broken O1–C2, C3–H4; formed O1–H4; barrier 81.2 ± 0.6 kcal/mol, energy change 32.7 ± 0.6 kcal/mol


C=C[CH:1]([CH3:2])[N:3](CC)C(C)(C)S → C=C[CH:1]=[CH2:2].CC[NH:3]C(C)(C)S (loss of butadiene): broken C1–N3, C2–H4; formed N3–H4; barrier 68.5 ± 0.8 kcal/mol, energy change 7.4 ± 0.8 kcal/mol

CCN(C(C)[CH:2]=[CH2:1])C(C)(S)[CH3:3] → CCN1[C@H](C)[C@@H:2]([CH3:1])[CH2:3][C@]1(C)S (rearrangement): broken C3–H4; formed C1–H4, C2–C3; barrier 86.9 ± 0.9 kcal/mol, energy change -26.8 ± 0.8 kcal/mol

CC(N(C[CH3:3])C(C)(C)S)[CH:2]=[CH2:1] → C[C@H]1N(C(C)(C)S)C[CH2:3][C@H:2]1[CH3:1] (rearrangement): broken C3–H4; formed C1–H4, C2–C3; barrier 88.2 ± 0.8 kcal/mol, energy change -28.0 ± 0.8 kcal/mol


C[CH:1]1C=NP(ON)[N:2](N)C1 → C[C:1]1=C[N-]P(ON)[NH+:2](N)C1 (hydrogen shift): broken C1–H3; formed N2–H3; barrier 54.7 ± 0.7 kcal/mol, energy change 15.9 ± 0.7 kcal/mol

NOP1N(N)CC([CH3:1])[CH:2]=[N:3]1 → NOP1N(N)CC2[CH2:1][N:3]1[CH2:2]2 (rearrangement): broken C1–H4; formed C1–N3, C2–H4; barrier 82.2 ± 2.1 kcal/mol, energy change 18.8 ± 0.7 kcal/mol

C[CH:1]1CN(N)P(O[NH2:3])N=[CH:2]1 → C[CH2:1]CN(N)P1N=[CH:2][NH:3]O1 (rearrangement): broken C1–C2, N3–H4; formed C1–H4, C2–N3; barrier 83.1 ± 0.7 kcal/mol, energy change -11.4 ± 0.7 kcal/mol

CC1C=NP(ON)[N:1]([NH2:2])[CH2:3]1 → CC(/C=N\P(ON)[N:1]=[NH:2])[CH3:3] (rearrangement): broken N1–C3, N2–H4; formed C3–H4; barrier 104.3 ± 1.0 kcal/mol, energy change 13.8 ± 0.7 kcal/mol